Calculated reactions, lowest barriers found (electronic energies, gas phase; products apart; machine-learned potential)

product, barrier, reaction energy (kJ/mol)

**O=C1CC(=O)N(c2ccc(C(F)(F)F)cc2)C(=O)N1**
O=C1CC(=O)N(c2ccc(C(F)(F)F)cc2)C(O)=N1	200 ± 6	+76 ± 6  ([1,3] hydrogen shift)


**CC(C)N1C(=O)CC(=O)NC1=O**
CC(C)N1C(=O)CC(=O)N=C1O	195 ± 4	+81 ± 4  ([1,3] hydrogen shift)
CC(C)N1C(=O)CC(O)=NC1=O	200 ± 4	+59 ± 4  ([1,3] hydrogen shift)
CC(C)N(C(=N)O)C(=O)C=C=O	371 ± 4	+210 ± 4


**O=C(O)CN1C(=O)CC(=O)NC1=O**
O=C1CC2(O)OC(=O)CN2C(=O)N1	198 ± 4	+50 ± 4
O=C(O)CN1C(=O)CC(=O)N=C1O	211 ± 4	+82 ± 4  ([1,3] hydrogen shift)
CN1C(=O)CC(=O)NC1=O.O=C=O	329 ± 4	-22 ± 4  (loss of carbon dioxide)
O.O=C=CN1C(=O)CC(=O)NC1=O	336 ± 4	+180 ± 4  (loss of water)
CC(=O)N(CC(=O)O)C(=O)N=C=O	481 ± 4	+87 ± 4


**O=C1CC(=O)N(C2CCC2)C(=O)N1**
O=C1CC(=O)N(C2CCC2)C(O)=N1	196 ± 4	+81 ± 4  ([1,3] hydrogen shift)
O=C1CC(O)=NC(=O)N1C1CCC1	200 ± 4	+59 ± 4  ([1,3] hydrogen shift)
C=C.C=CN1C(=O)CC(=O)NC1=O	293 ± 9	+107 ± 4  (retro-[2+2] cycloaddition)
O=C=CC(=O)N/C(O)=N/C1CCC1	384 ± 4	+224 ± 4
O=C=NC(=O)C/C(O)=N/C1CCC1	406 ± 4	+155 ± 4
CC(=O)N(C(=O)N=C=O)C1CCC1	472 ± 4	+92 ± 4